Loss of propene: 5 computed examples (gas phase, electronic energies; products apart; closed-shell steps only; machine-learned potential, ±0.5 kcal/mol)

(reaction energy; kcal/mol)
CCCO/C(=C\N)CC | C=CC.CCC(=O)CN | +5.1
CC(C)C(C)(Cl)N=O | C/C(Cl)=N\O.C=CC | +10.8
C#CC(=C=C)CCC | C=C=C=C=C.C=CC | +28.8
CC(C)C(C)(C)C=O | C=CC.CC(C)=CO | +31.6
C=CCOC(C)Br | C=CC.CC(=O)Br | -2.6